Calculated barriers (gas phase, no zero-point energy; closed-shell steps only; from a machine-learned potential, ±0.6 kcal/mol)

C(/[CH3:1])=[N:2]\CCC1CCO1 → C(=[CH2:1])[NH:2]CCC1CCO1 ([1,3] hydrogen shift): broken C1-H3; formed N2-H3; barrier 70.6 kcal/mol

---

CC(=C=CF)C([NH2:1])=[O:2] → CC(=C=CF)C(=[NH:1])[OH:2] ([1,3] hydrogen shift): broken N1-H3; formed O2-H3; barrier 49.0 kcal/mol

C[C:1](C(=O)[NH2:3])=[C:2]=CF → C[C:1]1(/[CH:2]=C/F)C(=O)[NH:3]1 (rearrangement): broken N3-H4; formed C1-N3, C2-H4; barrier 56.3 kcal/mol

C[C:1](=C=[CH:2]F)[C:3](=O)[NH2:4] → C[C:1]#C[CH2:2]F.O=[C:3]=[NH:4] (loss of isocyanic acid): broken C1-C3, N4-H5; formed C2-H5; barrier 59.3 kcal/mol

CC(=C=[CH:1]F)C(=O)[NH2:2] → C/C(C#[C:1]F)=C(\[O-])[NH3+:2] ([1,5] hydrogen shift): broken C1-H3; formed N2-H3; barrier 68.3 kcal/mol

NC(=O)C(=C=[CH:2][F:3])[CH3:1] → NC(=O)C(C#[CH:2])=[CH2:1].[FH:3] (loss of hydrogen fluoride): broken C1-H4, C2-F3; formed F3-H4; barrier 77.4 kcal/mol

C[C:1](=C=CF)[C:2](=O)[NH2:3] → C[CH:1]=C=CF.O=[C:2]=[NH:3] (loss of isocyanic acid): broken C1-C2, N3-H4; formed C1-H4; barrier 81.0 kcal/mol

---

CN=[C:1]=C(C)[N:2]([Cl:3])[NH:4]C → C/N=[CH:1]/C(C)=[N+:2]=[N:4]C.[Cl-:3] (loss of chloride): broken N2-Cl3, N4-H5; formed C1-H5; barrier 34.9 kcal/mol

CN=[C:1]=C(C)[N:2](Cl)[NH:3][CH3:4] → C/N=[CH:1]\C(C)=[N:2]/Cl.[NH:3]=[CH2:4] (fragmentation): broken N2-N3, C4-H5; formed C1-H5; barrier 43.4 kcal/mol

C[N:1]=C=[C:2](C)[N:3](Cl)[NH:4]C → C/[N:4]=[N:3]/Cl.C[NH:1]C#[C:2]C (fragmentation): broken C2-N3, N4-H5; formed N1-H5; barrier 44.2 kcal/mol

---

NC(=[O:1])[N:2]1C[CH:3]1[OH:4] → N/C([OH:1])=[N:2]/C[CH:3]=[O:4] (rearrangement): broken N2-C3, O4-H5; formed O1-H5; barrier 11.0 kcal/mol

NC(=[O:1])[N:2]1C[CH:3]1O → NC1=[N:2]C[CH:3](O)[O:1]1 ([1,3] shift of a group): broken N2-C3; formed O1-C3; barrier 37.6 kcal/mol

O=C([NH2:1])[N:2]1CC1O → [O-]C(=[NH:1])[NH+:2]1CC1O ([1,3] hydrogen shift): broken N1-H3; formed N2-H3; barrier 47.3 kcal/mol

OC1CN1C([NH2:1])=[O:2] → OC1CN1C(=[NH:1])[OH:2] ([1,3] hydrogen shift): broken N1-H3; formed O2-H3; barrier 50.5 kcal/mol